Calculated reaction energies (gas phase, no zero-point energy; reactants and products apart; closed-shell steps only; ±0.5 kcal/mol)

From C#CC#CC.CC(=O)O
→ C=C(C#CC)OC(C)=O: energy change -22.3 kcal/mol  (addition)
→ C#CC(=C=C)C(C)(O)O: energy change 7.7 kcal/mol  (addition)
→ CC1=C=C=CC(C)(O)O1: energy change 27.6 kcal/mol  ([4+2] cycloaddition)
→ CC1=C=C=COC1(C)O: energy change 30.6 kcal/mol  ([4+2] cycloaddition)
→ CC=C=C=COC(C)=O: energy change -12.6 kcal/mol  (addition)


From C=C=C1CC[SiH2]OC1=C
→ C=C1CC2=C1CC[SiH2]O2: energy change -8.4 kcal/mol  (ring closure (ring of 4))
→ C=C=C(C=C)CC[SiH]=O: energy change 14.3 kcal/mol
→ C=C[C@]12C[C@H]1[SiH2]OC2=C: energy change -5.9 kcal/mol
→ C#CO[SiH2]CCC#CC: energy change 40.2 kcal/mol
→ C#CC(=C=C)CC[SiH2]O: energy change 23.1 kcal/mol
→ C=C=C1CC[SiH](O)C1=C: energy change -13.1 kcal/mol


From C#C[N+](=O)[O-].F
→ C#CN=O.OF: energy change 71.6 kcal/mol